Easiest reactions found, calculated (gas phase, no zero-point energy; reactants and products apart; closed-shell steps only)

product, reaction energy, barrier (kcal/mol)

Start: C=COC.FCS
COC(C)SCF	-22 ± 1	40 ± 1  (addition)

* * *

Start: C=COC.CCF
COC(C)CCF	-22 ± 1	70 ± 2  (addition)
C=COCCC.F	-13 ± 1	84 ± 1

* * *

Start: C=COC.CP(C)CF
CO[C@@H](C)[C@H](F)P(C)C	-23 ± 1	83 ± 1  (addition)
COC(C)CP(C)CF	-20 ± 1	85 ± 1  (addition)
C=C(OC)P(C)C.CF	-2 ± 1	118 ± 1

* * *

Start: CF.CN
CNC.F	-7 ± 1	63 ± 1
C.F.[CH]N	39 ± 1	83 ± 1  (loss of hydrogen fluoride)
C.NCF	-15 ± 1	83 ± 1